[1,4] shift of a group, calculated reaction energy and barrier (gas phase, electronic energies; closed-shell steps only)

(reaction energy, barrier; kJ/mol)
O=[N+]([O-])C(Cl)C[S-]>>O=NC(Cl)CS[O-]  30 ± 9  119 ± 2
CN([O-])C=[N+](C)C>>C/N=C/N(C)OC  -3 ± 2  237 ± 2
CS(=O)(=O)C(Cl)C[S-]>>CSCC(Cl)S(=O)[O-]  -29 ± 2  250 ± 3
CS(=O)(=O)C(Cl)C[S-]>>CS(=O)C(Cl)CS[O-]  128 ± 2  284 ± 2